Calculated reactions and barriers (electronic energies, gas phase; reactants and products apart; from a machine-learned potential)

FC(F)(F)O[CH2:1]N=[C:2]=S.[CH2:3]=[PH:4]>>FC(F)(F)O/[CH:1]=N\[C:2](=S)[PH:4][CH3:3]
broken C1–H5; formed C2–P4, H5–C3
barrier 27.4 ± 0.8 kcal/mol   energy change -20.1 ± 0.8 kcal/mol

FC(F)(F)O[CH2:1]N=[C:2]=S.[CH2:3]=[PH:4]>>FC(F)(F)O/[CH:1]=N\[C:2](=S)[CH2:3][PH2:4]
broken C1–H5; formed C2–C3, H5–P4
barrier 29.6 ± 0.8 kcal/mol   energy change -16.9 ± 0.8 kcal/mol

FC(F)(F)OC[N:1]=[C:2]=S.[CH2:3]=[PH:4]>>FC(F)(F)OC[N:1]1[C:2](=S)[CH2:3][PH:4]1
formed N1–P4, C2–C3
barrier 31.2 ± 0.8 kcal/mol   energy change -31.2 ± 0.8 kcal/mol

FC(F)(F)O[CH2:1]N=[C:2]=S.[CH2:3]=[PH:4]>>FC(F)(F)O/[CH:1]=N/[C:2](=S)[CH2:3][PH2:4]
broken C1–H5; formed C2–C3, H5–P4
barrier 31.7 ± 0.8 kcal/mol   energy change -18.6 ± 0.8 kcal/mol

C=[PH:3].FC(F)(F)OCN=[C:1]=[S:2]>>C=[P:3][S:2]/[CH:1]=N/COC(F)(F)F
broken P3–H4; formed C1–H4, S2–P3
barrier 39.3 ± 0.8 kcal/mol   energy change -21.1 ± 0.8 kcal/mol

FC(F)(F)[O:3][CH2:1]N=C=[S:2].[CH2:4]=[PH:5]>>FC(F)(F)[O:3][PH:5][CH2:4][S:2][C]N=[CH2:1]
broken C1–O3; formed S2–C4, O3–P5
barrier 47.9 ± 0.8 kcal/mol   energy change 3.0 ± 0.8 kcal/mol

CC[O:1][C:2]1(C)CC[NH:3]1>>CC[OH:1].C[C:2]1=[N:3]CC1
broken O1–C2, N3–H4; formed O1–H4
barrier 53.4 ± 0.6 kcal/mol   energy change 14.5 ± 0.6 kcal/mol

C[CH2:1][O:2][C:3]1(C)CC[NH:4]1>>C[C:3]1=[N:4]CC1.C[CH:1]=[O:2].[H:5][H:6]
broken C1–H5, O2–C3, N4–H6; formed H5–H6
barrier 65.5 ± 0.6 kcal/mol   energy change 38.2 ± 0.6 kcal/mol

CCO[C:1]1(C)[CH2:2][CH2:3][NH:4]1>>CCO[C:1](C)=[CH2:2].[CH2:3]=[NH:4]
broken C1–N4, C2–C3
barrier 67.7 ± 0.6 kcal/mol   energy change 14.6 ± 0.6 kcal/mol

CCOC1(C)[CH2:1]C[NH:2]1>>CCOC1(C)[CH-:1]C[NH2+:2]1
broken C1–H3; formed N2–H3
barrier 82.6 ± 0.6 kcal/mol   energy change 64.9 ± 0.6 kcal/mol

C[C@@:1]12[O:2][C@:3]1(N)SC[S:4]2>>C[C:1](=[O:2])[C:3]1(N)SC[S:4]1
broken C1–S4, O2–C3; formed C3–S4
barrier 14.9 ± 0.6 kcal/mol   energy change -3.4 ± 0.6 kcal/mol

C[C@@]12SCS[C@:2]1(N)[O:1]2>>CC1([O-:1])SCS[C:2]1=[NH2+]
broken O1–C2
barrier 18.9 ± 0.6 kcal/mol   energy change 8.4 ± 0.6 kcal/mol

C[C@:1]12SC[S:4][C@@:3]1(N)[O:2]2>>C[C:1]1([C:3](N)=[O:2])SC[S:4]1
broken C1–O2, C3–S4; formed C1–S4
barrier 26.2 ± 2.1 kcal/mol   energy change -15.8 ± 0.6 kcal/mol

C[C@:1]12SCS[C@@:3]1([NH2:4])[O:2]2>>C[C:1]1([NH2:4])SCS[C:3]1=[O:2]
broken C1–O2, C3–N4; formed C1–N4
barrier 32.1 ± 0.6 kcal/mol   energy change -23.8 ± 0.6 kcal/mol

N[C@@]12SCS[C@:2]1([CH3:1])[O:3]2>>NC1([OH:3])SCS[C:2]1=[CH2:1]
broken C1–H4, C2–O3; formed O3–H4
barrier 45.5 ± 0.6 kcal/mol   energy change -7.8 ± 0.6 kcal/mol

C(=[N:3][CH2:2][OH:1])=[S:4]>>C(#[N:3])[SH:4].[O:1]=[CH2:2]
broken O1–H5, C2–N3; formed S4–H5
barrier 33.8 ± 0.4 kcal/mol   energy change 24.8 ± 0.3 kcal/mol

S=C=[N:3][CH2:2][OH:1]>>S=C=[NH:3].[O:1]=[CH2:2]
broken O1–H4, C2–N3; formed N3–H4
barrier 51.8 ± 0.4 kcal/mol   energy change 16.4 ± 0.4 kcal/mol

S=[C:2]=N[CH2:1][OH:3]>>S=[C:2](N=[CH2:1])[OH:3]
broken C1–O3; formed C2–O3
barrier 58.9 ± 0.4 kcal/mol   energy change 5.6 ± 0.4 kcal/mol

O[CH2:1]N=[C:2]=S>>O/[CH:1]=N/[CH:2]=S
broken C1–H3; formed C2–H3
barrier 63.4 ± 0.4 kcal/mol   energy change 6.9 ± 0.3 kcal/mol

S=C=N[CH2:1][OH:2]>>S=C=N[CH:1]=[O:2].[H:3][H:4]
broken C1–H3, O2–H4; formed H3–H4
barrier 93.1 ± 0.3 kcal/mol   energy change 20.8 ± 0.3 kcal/mol